Reactions found by calculation (gas phase, no zero-point energy; products apart; ±0.7 kcal/mol)

CC(C(OC(O)=S)=[C:2]=O)=[CH2:1]>>CC1=C(OC(O)=S)[C:2](=O)[CH2:1]1
formed C1-C2
activation energy 22.6 kcal/mol   ΔE = -12.2 kcal/mol

C=C(C)C(=C=O)OC([OH:1])=[S:2]>>C=C(C)C(=C=O)OC(=[O:1])[SH:2]
broken O1-H3; formed S2-H3
activation energy 26.7 kcal/mol   ΔE = -8.5 kcal/mol

C=C(C)[C:1](=[C:2]=O)[O:3][C:4](=S)[OH:5]>>C=C(C)[CH:1]=[O:3].S=[C:4]=[O:5].[O+]#[C-:2]
broken C1-C2, O3-C4, O5-H6; formed C1-H6
activation energy 30.2 kcal/mol   ΔE = -30.2 kcal/mol

CC(C(O[C:3](O)=[S:4])=[C:2]=O)=[CH2:1]>>CC1=C2O[C:3](O)([CH2:1]1)[S:4][C:2]2=O
formed C1-C3, C2-S4
activation energy 36.5 kcal/mol   ΔE = 6.4 kcal/mol

CC(=[CH2:1])[C:2](=C=O)[O:3]C(O)=[S:4]>>CC([CH2:1][S:4]C(O)=[O:3])=[C:2]=C=O
broken C2-O3; formed C1-S4
activation energy 37.6 kcal/mol   ΔE = -12.9 kcal/mol

C=C(C)C(=C=O)[O:1][C:2](=S)[OH:3]>>C=C(C)C(=C=O)[OH:1].S=[C:2]=[O:3]
broken O1-C2, O3-H4; formed O1-H4
activation energy 37.7 kcal/mol   ΔE = -12.2 kcal/mol